Lowest calculated barriers found (electronic energies, gas phase; relative to separate molecules; products apart, ions in contact; closed-shell steps only; machine-learned potential)

Reactions of O/C=C/c1ccco1.O=[O+][O-]
* O[C@@H]1OOO[C@H]1c1ccco1, barrier 0.5 ± 0.5 kcal/mol; reaction energy -55.9 ± 0.5 kcal/mol  ([3+2] cycloaddition)

---

Reactions of C=CN(C)C.CP(C)/C=C/O
* CC=[N+](C)C.CP(C)/C=C/[O-], barrier 17.8 ± 0.8 kcal/mol; reaction energy +14.9 ± 0.8 kcal/mol  (hydrogen transfer between molecules)
* CN(C)CCC(C=O)P(C)C, barrier 37.5 ± 0.8 kcal/mol; reaction energy -26.1 ± 0.8 kcal/mol  (addition)
* C=C(C(O)CP(C)C)N(C)C, barrier 89.4 ± 0.8 kcal/mol; reaction energy -18.5 ± 0.8 kcal/mol  (addition)
* C=CN(C)C/C=C/P(C)C.O, barrier 96.3 ± 0.8 kcal/mol; reaction energy -7.8 ± 0.8 kcal/mol

---

Reactions of CC[C@@]1(C)C[C@@]1(P)OC
* CCC(C)CC(=P)OC, barrier 61.4 ± 2.1 kcal/mol; reaction energy -15.6 ± 0.6 kcal/mol
* CCC(C)(C)C(=P)OC, barrier 65.6 ± 0.6 kcal/mol; reaction energy -15.1 ± 0.6 kcal/mol